[1,3] hydrogen shift: 10 computed examples (gas phase, electronic energies; closed-shell steps only)

barrier, reaction energy in kcal/mol
- O=CC1(N=O)CC=C(O)C1 → O=CC1(N=O)CCC(=O)C1: 66.7 ± 0.7, -10.9 ± 0.7
- Sc1cnc[nH]1 → [S-]C1=CN=C[NH2+]1: 64.0 ± 0.4, 42.6 ± 0.4
- COC(=O)C1CNC1 → COC(O)=C1CNC1: 78.6 ± 0.6, 31.6 ± 0.6
- CCC1=C=C(O)CNC1 → CCC1=CC(=O)CNC1: 24.3 ± 0.6, -48.2 ± 0.6
- COCC(=C=CO)OC → COC/C(=C\C=O)OC: 38.0 ± 0.4, -25.7 ± 0.4
- CC1=CCC1=C=O → CC1=CC=C1C=O: 71.2 ± 0.3, 26.7 ± 0.3
- CC(C)=C1COCN=C1N → CC(C)=C1COCNC1=N: 46.8 ± 0.7, 2.0 ± 0.7
- C=NC(S)(CNC)SC → C=[NH+]C([S-])(CNC)SC: 29.2 ± 0.6, 16.5 ± 0.6
- BC(C)(C)C(P)C=O → BC(C)(C)/C(P)=C/O: 64.4 ± 0.6, 2.3 ± 0.6
- C/C(N)=C(\C)CCF → C=C([NH3+])[C-](C)CCF: 75.3 ± 0.6, 59.6 ± 0.6